Computed reactions, easiest found (electronic energies, gas phase; products apart; closed-shell steps only; from a machine-learned potential)

From C[Si](C)(C)C#[N+][O-]
- [C-]#[N+]O[Si](C)(C)C: reaction energy 5 ± 1 kcal/mol, barrier 50 ± 1 kcal/mol
- C[Si]1(C)C/C1=N\O: reaction energy 38 ± 1 kcal/mol, barrier 65 ± 1 kcal/mol
- C#[N+][O-].C=[Si](C)C: reaction energy 72 ± 1 kcal/mol, barrier 90 ± 1 kcal/mol
- C.C=[Si](C)C#[N+][O-]: reaction energy 55 ± 1 kcal/mol, barrier 97 ± 1 kcal/mol
- C[SiH](C)CC#[N+][O-]: reaction energy 23 ± 1 kcal/mol, barrier 108 ± 1 kcal/mol
From NCC#[N+][O-]
- C=N.[C-]#[N+]O: reaction energy 40 ± 1 kcal/mol, barrier 38 ± 1 kcal/mol
- [O-]/N=C1/C[NH2+]1: reaction energy 50 ± 1 kcal/mol, barrier 52 ± 1 kcal/mol
- NC=C=NO: reaction energy 8 ± 1 kcal/mol, barrier 61 ± 1 kcal/mol
- N#CC[NH2+][O-]: reaction energy 9 ± 1 kcal/mol, barrier 68 ± 1 kcal/mol
From C#CC#[N+][O-]
- O=NC1=C=C1: reaction energy 52 ± 1 kcal/mol, barrier 57 ± 1 kcal/mol
- C1=C=NOC=1: reaction energy 52 ± 2 kcal/mol, barrier 84 ± 2 kcal/mol
From CC(C)C#[N+][O-]
- C=CC.[C-]#[N+]O: reaction energy 44 ± 1 kcal/mol, barrier 60 ± 1 kcal/mol
- CC1C/C1=N\O: reaction energy 14 ± 1 kcal/mol, barrier 64 ± 1 kcal/mol
- [C-]#[N+]OC(C)C: reaction energy 20 ± 1 kcal/mol, barrier 85 ± 1 kcal/mol